Calculated reaction energies (gas phase, electronic energies; products apart; closed-shell steps only; ±2 kJ/mol)

Reactions of C=NCC(Br)OCC

| product | reaction energy (kJ/mol) | kind |
|---|---|---|
| Br.C=N/C=C/OCC | 78 | loss of hydrogen bromide |
| C=NC(Br)COCC | 15 |  |
| C=C.C=NCC(O)Br | 75 | loss of ethylene |

Reactions of CC(=S)OC(O)C=S

| product | reaction energy (kJ/mol) | kind |
|---|---|---|
| CC(=O)S.O=CC=S | 37 |  |
| CC(=O)SS/C=C/O | -56 | [3,3] sigmatropic shift |
| CC(=O)SC(O)C=S | -33 | [1,3] shift of a group |
| C=C1O[C@H](O)[C@H](S)S1 | -18 |  |
| CC1(S)OC(O)=CS1 | -16 |  |
| CC(O)=S.O=CC=S | 45 |  |

Reactions of C/C=N/S/N=C(\N)C(C)O

| product | reaction energy (kJ/mol) | kind |
|---|---|---|
| CC#N.CC(O)C(=[NH2+])N[S-] | 10 |  |
| C=CNS/N=C(\N)C(C)O | 28 | [1,3] hydrogen shift |
| C=C/C(N)=N/S/N=C/C.O | 60 | loss of water |

Reactions of CC(=C=O)C1=CC1(C)Cl

| product | reaction energy (kJ/mol) | kind |
|---|---|---|
| CC1=CC/1=C(\C)C(=O)Cl | -51 | [1,5] shift of a group |

Reactions of C1=CC2=NOCC2C1

| product | reaction energy (kJ/mol) | kind |
|---|---|---|
| CC1=C(N=O)C=CC1 | 54 |  |
| C=C1CC=CC1N=O | 99 |  |
| C1=CC2CONC2=C1 | 69 | [1,5] hydrogen shift |
| C1=CCC2CONC=12 | 259 | [1,3] hydrogen shift |

Reactions of CCCC(P)N=C=C=O

| product | reaction energy (kJ/mol) | kind |
|---|---|---|
| CC/C=C/P.N#CC=O | -59 |  |
| C=CC.O=C=C/N=C/P | 21 | loss of propene |
| O=CC1=NC(P)CCC1 | -203 |  |
| C[C@H]1C[C@H](P)N=C1C=O | -198 |  |